Calculated reactions, lowest barriers found (gas phase, electronic energies; reactants and products apart; closed-shell steps only)

Reactions of C=C1C[C@@H]2S[C@H]12.ON=C1SS1
1. C[C@]1(C2(N=O)SS2)C[C@@H]2S[C@@H]21; reaction energy -23.1 ± 0.8 kcal/mol   barrier 33.8 ± 0.8 kcal/mol  (addition)
2. C[C@]1(ON=C2SS2)C[C@@H]2S[C@@H]21; reaction energy -23.4 ± 0.8 kcal/mol   barrier 41.1 ± 0.8 kcal/mol  (addition)

* * *

Reactions of C/C=C(\C#CN(C)C)CN
1. C/C=C1\C(=C/N(C)C)C1N; reaction energy 11.5 ± 0.7 kcal/mol   barrier 63.4 ± 0.7 kcal/mol
2. CCC1=C=C(N(C)C)NC1; reaction energy -2.2 ± 0.7 kcal/mol   barrier 81.0 ± 0.7 kcal/mol

* * *

Reactions of CC/C=C\Br.N/C(O)=C\SP
1. CC[C@@H](CBr)[C@@H](SP)C(N)=O; reaction energy -45.6 ± 0.8 kcal/mol   barrier 21.4 ± 0.8 kcal/mol  (addition)
2. CCC[C@@H](Br)[C@@H](SP)C(N)=O; reaction energy -43.9 ± 0.8 kcal/mol   barrier 23.5 ± 0.8 kcal/mol  (addition)
3. CC[C@@H](CBr)[C@@H](SP)C(=N)O; reaction energy -31.3 ± 0.8 kcal/mol   barrier 36.0 ± 0.8 kcal/mol  (addition)

* * *

Reactions of C[C@]1(Cl)O[C@@]1(C)[SiH3]
1. CC(=O)C(C)([SiH3])Cl; reaction energy -23.6 ± 0.5 kcal/mol   barrier 33.3 ± 0.5 kcal/mol
2. C=C([SiH3])C(C)(O)Cl; reaction energy -13.8 ± 0.5 kcal/mol   barrier 56.2 ± 0.5 kcal/mol
3. CC(=[SiH2])C(C)(O)Cl; reaction energy 3.9 ± 0.5 kcal/mol   barrier 63.1 ± 0.5 kcal/mol
4. C=C(Cl)C(C)(O)[SiH3]; reaction energy -5.2 ± 0.5 kcal/mol   barrier 65.3 ± 0.5 kcal/mol

* * *

Reactions of CCOC(C)=C=CPN
1. CCO/C(C)=C\C=P\N; reaction energy -18.6 ± 0.6 kcal/mol   barrier 37.5 ± 0.7 kcal/mol  ([1,3] hydrogen shift)
2. C=C.CC(=O)/C=C\PN; reaction energy -5.1 ± 0.6 kcal/mol   barrier 47.4 ± 0.7 kcal/mol  (loss of ethylene)
3. CC#CCPN.CC=O; reaction energy 5.9 ± 0.6 kcal/mol   barrier 49.9 ± 0.6 kcal/mol  (loss of acetaldehyde)
4. C=C.CC(O)=C=CPN; reaction energy 18.4 ± 0.6 kcal/mol   barrier 73.9 ± 0.6 kcal/mol  (loss of ethylene)
5. C=C=C=CPN.CCO; reaction energy 27.6 ± 0.7 kcal/mol   barrier 80.6 ± 0.7 kcal/mol  (loss of ethanol)
6. CC1=C(CPN)CCO1; reaction energy -30.6 ± 0.6 kcal/mol   barrier 82.1 ± 0.7 kcal/mol

* * *

Reactions of NSC1CC1
1. N.S=C1CC1; reaction energy 18.5 ± 0.4 kcal/mol   barrier 64.8 ± 0.3 kcal/mol  (loss of ammonia)
2. C=CCSN; reaction energy -6.5 ± 0.3 kcal/mol   barrier 66.1 ± 2.0 kcal/mol
3. NCCC=S; reaction energy -10.8 ± 0.3 kcal/mol   barrier 68.4 ± 0.4 kcal/mol